Isomers, calculated energies in kJ/mol (electronic energies, gas phase; best shapes found; machine-learned potential, ±1.8 kJ/mol)

C/C=C1\C=CC=C1Br  0
CC#C/C=C/C=C/Br  130
CC#C[C@H]1C=C[C@@H]1Br  181
C=C=C=CC/C=C/Br  205

C/C=C(\C)C=N  0
C/C=C(/C)C=N  5
C=C/C(C)=C\N  13
C=CC(C)C=N  31
CC1(C=N)CC1  37
CC1=CCC1N  65
C/C=C1\CC1N  117